[R]C=C=C with phenol (addition): calculated barriers for 5 substituents R (gas phase, no zero-point energy; relative to separate molecules; lowest routes found; from a machine-learned potential)

R = aminomethyl: C=C=CCN.Oc1ccccc1 → C=C[C@H](CN)[C@H]1C=CC=CC1=O

R,barrier / kcal/mol,reaction energy / kcal/mol
fluoro,33.2 ± 0.8,-22.4 ± 0.8
methyl,34.7 ± 0.5,-15.4 ± 0.5
bromo,35.1 ± 0.8,-19.5 ± 0.8
carbamoyl,35.2 ± 0.9,-14.8 ± 0.9
aminomethyl,37.2 ± 0.9,-14.8 ± 0.9